Substituent effects on [R]C[Si](C)(C)Cl with formonitrile oxide, computed (gas phase, electronic energies; relative to separate molecules; lowest routes found; machine-learned potential, ±0.7 kcal/mol)

R = phenyl: C#[N+][O-].C[Si](C)(Cl)Cc1ccccc1 → C[Si](C)(Cc1ccccc1)O/N=C\Cl

| R | barrier (kcal/mol) | reaction energy (kcal/mol) |
|---|---|---|
| 2-hydroxyethyl | 34.5 | -21.7 |
| cyanomethyl | 30.7 | -22.4 |
| hydroxymethyl | 33.0 | -22.0 |
| chloromethyl | 31.5 | -22.3 |
| dimethylamino | 32.7 | -22.9 |
| silyl | 32.7 | -22.7 |
| fluoromethyl | 31.9 | -22.5 |
| cyclopropyl | 33.1 | -22.2 |
| phenyl | 33.0 | -22.2 |
| H | 32.5 | -22.3 |